[1,3] shift of a group, calculated (electronic energies, gas phase; closed-shell steps only)

barrier, reaction energy in kJ/mol
C=C(NC)C(=O)SC>>CNC(=C=O)CSC  239 ± 2  105 ± 2
C/N=C(/OC)C(F)(Br)OC>>COC(F)(Br)C(=O)N(C)C  227 ± 3  -76 ± 3
C=C(N)C#CSCNN>>C=C(N)C(=C=S)CNN  142 ± 3  -47 ± 3
NCC(O)N=O>>NCO/N=C\O  172 ± 2  -73 ± 2
COC(F)/C(O)=C/O>>CO/C=C(/O)C(O)F  228 ± 2  25 ± 2
C=C(C#N)CN>>C=C=C=NCN  334 ± 2  178 ± 2
N=C/C=C/CF>>C=CC(F)C=N  283 ± 2  14 ± 2
CO/C=C/C=N/C1CO1>>CO/C=C/C1N=CCO1  156 ± 3  -71 ± 3
CO[C@H](F)[C@@H](Br)C=O>>COC(F)/C=C\OBr  255 ± 9  177 ± 2
FC(=S)C1=CCCO1>>O=C(C(F)=S)C1CC1  251 ± 2  28 ± 2
SC1=C2CCC1CO2>>C=C1OC[C@H]2C[C@@]12S  124 ± 9  -228 ± 9
N#CN(CO)C(=N)C=O>>N#C/N=C(\C=O)NCO  232 ± 3  -36 ± 3
CO/C(F)=C1/CC(C)=C1Cl>>CC1=C(Cl)C(C)(C(=O)F)C1  198 ± 9  -161 ± 3
COC(=O)/N=C/C=C/OC(F)(F)F>>COC(=O)/N=C/C(C=O)C(F)(F)F  365 ± 10  -7 ± 4
O=C1NC1(Cl)C#CBr>>N=C1OC1(Cl)C#CBr  106 ± 9  22 ± 2
C[BH-](C)O/C(C)=[NH+]\S>>CBOC(C)(C)NS  133 ± 2  -97 ± 2
N[SiH2]NC=O>>N=CO[SiH2]N  68 ± 1  8 ± 1
C=C(N)N(C)SC(=S)N(C)O>>C=C(N)N(C)S/C(=N\C)SO  273 ± 10  -66 ± 3
N#CC(=O)CP>>C=C(C#N)OP  254 ± 2  28 ± 2